Retro-[4+2] cycloaddition, calculated reaction energy and barrier (gas phase, electronic energies; products apart; closed-shell steps only; from a machine-learned potential)

(reaction energy, barrier; kJ/mol)
S=CC1=CCN=CO1 → C#N.C=CC(=O)C=S: +81 ± 2, 184 ± 2
COCN1ON=C2CN2O1 → COCN=O.O=NC1=NC1: -86 ± 3, 76 ± 3
CC1=CCCCC1N → C=C.C=C/C(C)=C/N: +167 ± 2, 263 ± 2
C1=NC2CC=C1OC2 → C1=CCC=NC=1.C=O: +68 ± 2, 191 ± 9
CC1C=C=NCN1O → C/C=C\C#N.C=NO: -129 ± 2, 27 ± 2
CC1=NCC(C)(Cl)OS1 → C=NC(C)=S.CC(=O)Cl: +36 ± 3, 183 ± 3